Easiest reactions found, calculated (gas phase, electronic energies; reactants and products apart)

product, barrier, reaction energy (kcal/mol)

From CC(=O)O.Nc1ccco1
CC(=O)O.N=C1CC=CO1	26.2 ± 0.7	4.1 ± 0.7
CC(=O)O[C@H]1C=CO[C@@H]1N	42.5 ± 0.7	1.0 ± 0.7  (addition)
C=C(O)O[C@H]1C=CO[C@@H]1N	57.7 ± 0.7	27.6 ± 0.7  (addition)
From C=C(C)c1ccco1.CC(=O)O
C=C(C)C1(OC(C)=O)CC=CO1	36.2 ± 0.5	5.7 ± 0.5  (addition)
CC(=O)OCC(C)c1ccco1	42.6 ± 0.5	-10.8 ± 0.5  (addition)
CC1=C2OC=C[C@H]2[C@@](C)(O)OC1	43.6 ± 0.5	11.1 ± 0.5  ([4+2] cycloaddition)
C=C(O)OC(C)(C)c1ccco1	44.5 ± 0.5	15.3 ± 0.5  (addition)
From CC(=O)O.ClCc1ccco1
CC(=O)OC1(CCl)CC=CO1	35.4 ± 0.8	-0.4 ± 0.8  (addition)
CC(=O)OC1CC=C(CCl)O1	38.0 ± 0.8	-1.9 ± 0.8  (addition)
C[C@]1(O)O[C@@]2(CCl)C=C[C@@H]1O2	38.6 ± 0.8	18.2 ± 0.8  ([4+2] cycloaddition)
CC(=O)OC1C=C(CCl)OC1	40.6 ± 0.8	1.3 ± 0.8  (addition)
C[C@]1(O)O[C@@H]2C=C[C@@]1(CCl)O2	43.5 ± 0.8	20.9 ± 0.8  ([4+2] cycloaddition)
CC(O)(O)C1C=CO/C1=C/Cl	50.2 ± 0.8	17.8 ± 0.8  (addition)
C=C(O)OC1CC=C(CCl)O1	55.0 ± 0.8	22.8 ± 0.8  (addition)
From Clc1ccco1.N
Cl.Nc1ccco1	43.5 ± 0.6	-4.7 ± 0.5
NC1(Cl)C=CCO1	55.9 ± 0.5	-7.5 ± 0.5  (addition)
N[C@H]1C=C[C@H](Cl)O1	57.4 ± 0.5	-8.1 ± 0.5  (addition)
NC1(Cl)CC=CO1	59.2 ± 0.6	-9.1 ± 0.5  (addition)
NC1CC=C(Cl)O1	62.2 ± 0.5	-6.6 ± 0.5  (addition)
NC1C=C(Cl)OC1	71.0 ± 0.5	0.6 ± 0.5  (addition)
From C=CCc1ccco1.N
CC(N)Cc1ccco1	53.2 ± 0.6	-18.9 ± 0.6  (addition)
C=CCC1(N)C=CCO1	59.1 ± 0.6	-1.2 ± 0.6  (addition)
NCCCc1ccco1	60.1 ± 0.6	-15.3 ± 0.6  (addition)
C=CCC1=CCC(N)O1	64.1 ± 0.6	-4.4 ± 0.6  (addition)
From C=C(C)c1ccco1.Nc1ccccc1
CC1=C2OC=C[C@H]2[C@@]2(N)C=CC=C[C@H]2C1	42.6 ± 1.1	13.1 ± 1.1  ([4+2] cycloaddition)
C=C(C)c1cc(C2C=CCC=C2N)co1	68.1 ± 1.1	8.3 ± 1.1  (addition)
From C=CCc1ccco1.Nc1ccccc1
C[C@H](Cc1ccco1)[C@H]1C=CC=CC1=N	43.1 ± 1.1	-0.4 ± 1.1  (addition)
From FCc1ccco1.Nc1ccccc1
NC1=CC=C[C@H]2[C@H]3C=C[C@](CF)(O3)[C@@H]12	40.5 ± 1.0	15.6 ± 1.0  ([4+2] cycloaddition)
N=C1C=CC=C[C@H]1[C@@H]1CC=C(CF)O1	48.9 ± 1.0	19.2 ± 1.0  (addition)
N=C1C=CC=C[C@H]1[C@@]1(CF)CC=CO1	49.2 ± 1.0	19.1 ± 1.0  (addition)
From Nc1ccccc1.O=Cc1ccco1
OC(Nc1ccccc1)c1ccco1	34.6 ± 1.0	-9.3 ± 1.0  (addition)
Nc1cccc(C2C=CO/C2=C/O)c1	53.7 ± 1.0	2.8 ± 1.0  (addition)
From C#CCc1ccco1.Nc1ccccc1
N[C@@]12C=C[C@@H](C=C1)C(Cc1ccco1)=C2	38.5 ± 1.1	-2.8 ± 1.1  ([4+2] cycloaddition)
NC1=C[C@H]2C=C[C@@H]1C(Cc1ccco1)=C2	39.2 ± 1.1	-7.5 ± 1.1  ([4+2] cycloaddition)
C#CC[C@]1([C@@H]2C=CC=CC2=N)CC=CO1	47.7 ± 1.1	18.7 ± 1.1  (addition)
From B.FC(F)(F)c1ccco1
BC1(C(F)(F)F)CC=CO1	0.1 ± 0.7	-17.2 ± 0.7  (addition)
BC1C=C(C(F)(F)F)OC1	1.8 ± 0.7	-14.4 ± 0.7  (addition)
BC1CC=C(C(F)(F)F)O1	2.4 ± 0.7	-14.1 ± 0.7  (addition)
B[C@H]1C=CO[C@@H]1C(F)(F)F	3.5 ± 0.7	-15.3 ± 0.7  (addition)
FC(F)(F)C12[BH2-][O+]1CC=C2	23.5 ± 0.7	-17.9 ± 0.7
B[C@H]1C=C[C@H](C(F)(F)F)O1	27.0 ± 0.7	-14.5 ± 0.7  (addition)
From B.CC(=O)Nc1ccco1
BC1C=C(NC(C)=O)OC1	3.0 ± 0.7	-10.1 ± 0.7  (addition)
CC(=O)/[NH+]=C1/[BH2-]OCC=C1	20.4 ± 0.7	-29.7 ± 0.7
[BH3-]C(C=[OH+])C=C=NC(C)=O	48.9 ± 0.7	26.6 ± 0.7